Calculated reactions (gas phase, no zero-point energy; relative to separate molecules; closed-shell steps only; machine-learned potential)

{
  "reactant": "C/N=C1\\S[C@H](C)[C@@H]1C",
  "reactions_kcal_mol": [
    {
      "product": "C/C=C\\C.CN=C=S",
      "barrier": 53.6,
      "error": 0.6,
      "type": "retro-[2+2] cycloaddition"
    }
  ]
}

---

{
  "reactant": "C=C[C@](C)(O)[C@H](C)Cl",
  "reactions_kcal_mol": [
    {
      "product": "C/C=C(/C)O.C=CCl",
      "barrier": 59.7,
      "error": 0.6
    },
    {
      "product": "C/C=C(\\C)O.C=CCl",
      "barrier": 64.2,
      "error": 0.6
    },
    {
      "product": "C=CC(=C)C(C)Cl.O",
      "barrier": 71.5,
      "error": 0.6,
      "type": "loss of water"
    },
    {
      "product": "C=C/C(C)=C(\\C)Cl.O",
      "barrier": 74.1,
      "error": 0.6,
      "type": "loss of water"
    },
    {
      "product": "C=C=C(C)C(C)Cl.O",
      "barrier": 80.3,
      "error": 0.6,
      "type": "loss of water"
    },
    {
      "product": "C=C.CC(=O)C(C)Cl",
      "barrier": 90.0,
      "error": 0.6,
      "type": "loss of ethylene"
    },
    {
      "product": "C=CC(C)=O.CCCl",
      "barrier": 92.1,
      "error": 0.6
    }
  ]
}

---

{
  "reactant": "C/N=N/CS.S=C=C1SC1=S",
  "reactions_kcal_mol": [
    {
      "product": "C/N=N/CSSC(S)=C=C=S",
      "barrier": 2.3,
      "error": 0.8
    }
  ]
}

---

{
  "reactant": "N#C/N=C1/CO1.S=C=NP1C=N1",
  "reactions_kcal_mol": [
    {
      "product": "C1=N/C(=N\\P2C=N2)SC2(CO2)N=1",
      "barrier": 31.4,
      "error": 0.9,
      "type": "[4+2] cycloaddition"
    }
  ]
}

---

{
  "reactant": "C[C@H]1SCC=C(O)[C@@H]1C",
  "reactions_kcal_mol": [
    {
      "product": "C=C/C(O)=C/C.CC=S",
      "barrier": 50.9,
      "error": 0.7,
      "type": "retro-[4+2] cycloaddition"
    },
    {
      "product": "C=C[C@]1(O)S[C@H](C)[C@H]1C",
      "barrier": 56.6,
      "error": 2.1,
      "type": "[1,3] shift of a group"
    },
    {
      "product": "C[C@H]1SCCC(=O)[C@@H]1C",
      "barrier": 57.7,
      "error": 0.6,
      "type": "[1,3] hydrogen shift"
    },
    {
      "product": "C=CC(=O)[C@H](C)[C@@H](C)S",
      "barrier": 66.1,
      "error": 0.7
    },
    {
      "product": "C=C[C@@H](O)[C@H](C)C(C)=S",
      "barrier": 69.5,
      "error": 0.7
    },
    {
      "product": "CC1=C=CCSC1C.O",
      "barrier": 87.3,
      "error": 0.6,
      "type": "loss of water"
    }
  ]
}

---

{
  "reactant": "CC(Cl)C(=O)N=S",
  "reactions_kcal_mol": [
    {
      "product": "C=CCl.O=C=NS",
      "barrier": 32.5,
      "error": 2.1
    },
    {
      "product": "CC(Cl)[N+]([S-])=C=O",
      "barrier": 33.8,
      "error": 2.1,
      "type": "[1,2] shift of a group"
    },
    {
      "product": "C=CC(=O)N=S.Cl",
      "barrier": 62.7,
      "error": 2.1,
      "type": "loss of hydrogen chloride"
    }
  ]
}

---

{
  "reactant": "CC[C@H]1N(C)[C@@]1(C)Br",
  "reactions_kcal_mol": [
    {
      "product": "Br.C=C1C(CC)N1C",
      "barrier": 37.5,
      "error": 0.6,
      "type": "loss of hydrogen bromide"
    },
    {
      "product": "CCC(Br)/C(C)=N\\C",
      "barrier": 43.3,
      "error": 2.1
    },
    {
      "product": "CC/C(=N\\C)C(C)Br",
      "barrier": 63.8,
      "error": 2.1
    },
    {
      "product": "C=C(Br)C(CC)NC",
      "barrier": 66.8,
      "error": 0.6
    }
  ]
}

---

{
  "reactant": "C=C1CC[SiH2]1.CC(N)C(=N)N",
  "reactions_kcal_mol": [
    {
      "product": "C=C(CC)[SiH2]NC(=N)C(C)N",
      "barrier": 35.4,
      "error": 0.8
    },
    {
      "product": "C[C@H](N)C(=N)NC[C@H]1CC[SiH2]1",
      "barrier": 45.6,
      "error": 0.8,
      "type": "addition"
    },
    {
      "product": "C[C@H](N)C(=N)N[C@@]1(C)CC[SiH2]1",
      "barrier": 58.4,
      "error": 0.8,
      "type": "addition"
    }
  ]
}

---

{
  "reactant": "C/C(O)=C(/Cl)NS",
  "reactions_kcal_mol": [
    {
      "product": "CC([O-])=C=[NH+]S.Cl",
      "barrier": 33.4,
      "error": 0.5,
      "type": "loss of hydrogen chloride"
    },
    {
      "product": "CC(O)=C=NS.Cl",
      "barrier": 38.2,
      "error": 0.5,
      "type": "loss of hydrogen chloride"
    },
    {
      "product": "C=C(O)C(=N)Cl.S",
      "barrier": 41.2,
      "error": 2.1,
      "type": "loss of hydrogen sulfide"
    },
    {
      "product": "CC(O)/C(Cl)=[NH+]/[S-]",
      "barrier": 59.0,
      "error": 0.5,
      "type": "[1,4] hydrogen shift"
    },
    {
      "product": "CC(O)/C(Cl)=N/S",
      "barrier": 66.4,
      "error": 0.5,
      "type": "[1,3] hydrogen shift"
    }
  ]
}

---

{
  "reactant": "CC1(O)CCN=C1Br",
  "reactions_kcal_mol": [
    {
      "product": "CC1=CCN=C1Br.O",
      "barrier": 68.5,
      "error": 0.6,
      "type": "loss of water"
    },
    {
      "product": "CC1=C(Br)N=CC1.O",
      "barrier": 69.2,
      "error": 0.6,
      "type": "loss of water"
    },
    {
      "product": "C=C1CCN=C1Br.O",
      "barrier": 69.7,
      "error": 0.6,
      "type": "loss of water"
    },
    {
      "product": "C[C@]12CCN[C@@]1(Br)O2",
      "barrier": 73.8,
      "error": 0.6
    },
    {
      "product": "CC(=O)CC/N=C/Br",
      "barrier": 75.8,
      "error": 0.6
    },
    {
      "product": "C.OC1=C(Br)N=CC1",
      "barrier": 76.8,
      "error": 0.6,
      "type": "loss of methane"
    },
    {
      "product": "CC/N=C(/Br)C(C)=O",
      "barrier": 87.4,
      "error": 0.6
    },
    {
      "product": "C.O=C1CCN=C1Br",
      "barrier": 90.6,
      "error": 0.6,
      "type": "loss of methane"
    }
  ]
}

---

{
  "reactant": "N=C=C(F)C=O.OC1CC1(Cl)Cl",
  "reactions_kcal_mol": [
    {
      "product": "N=C(OC1CC1(Cl)Cl)/C(F)=C\\O",
      "barrier": 8.5,
      "error": 0.9,
      "type": "addition"
    },
    {
      "product": "N/C(OC1CC1(Cl)Cl)=C(/F)C=O",
      "barrier": 29.9,
      "error": 0.9,
      "type": "addition"
    },
    {
      "product": "N=C=C(F)[C@H](O)O[C@H]1CC1(Cl)Cl",
      "barrier": 35.0,
      "error": 0.8,
      "type": "addition"
    },
    {
      "product": "N=C(/C(F)=C\\O)C1(O)CC1(Cl)Cl",
      "barrier": 36.6,
      "error": 0.9,
      "type": "addition"
    },
    {
      "product": "N=C(O[C@H]1CC1(Cl)Cl)[C@H](F)C=O",
      "barrier": 45.3,
      "error": 0.8,
      "type": "addition"
    }
  ]
}

---

{
  "reactant": "CC(N)(F)CF",
  "reactions_kcal_mol": [
    {
      "product": "C=C(N)CF.F",
      "barrier": 44.2,
      "error": 0.4,
      "type": "loss of hydrogen fluoride"
    },
    {
      "product": "CC(=N)CF.F",
      "barrier": 45.0,
      "error": 0.4,
      "type": "loss of hydrogen fluoride"
    },
    {
      "product": "C/C(N)=C\\F.F",
      "barrier": 49.2,
      "error": 0.4,
      "type": "loss of hydrogen fluoride"
    },
    {
      "product": "C=C(F)CF.N",
      "barrier": 78.3,
      "error": 0.4,
      "type": "loss of ammonia"
    },
    {
      "product": "CC([NH3+])(F)[CH-]F",
      "barrier": 80.8,
      "error": 0.4,
      "type": "[1,3] hydrogen shift"
    },
    {
      "product": "F.NC1(F)CC1",
      "barrier": 91.9,
      "error": 0.4,
      "type": "loss of hydrogen fluoride"
    },
    {
      "product": "CC(=N)F.CF",
      "barrier": 112.1,
      "error": 0.4,
      "type": "loss of fluoromethane"
    }
  ]
}